Loss of methane, calculated (electronic energies, gas phase; products apart; closed-shell steps only)

barrier, reaction energy in kJ/mol
[BH3-]C(C=[OH+])C(C)C → BC(C=O)CC.C: 252 ± 2, -29 ± 2
CS/C(CN)=C(\C)N(C)C=S → C.C=C(C(=S)CN)N(C)C=S: 284 ± 3, +76 ± 3
CCCO/C(=C/N)CC → C.C=C(C=N)OCCC: 310 ± 3, +49 ± 3
CC/C=C\C(C)F → C.C=C/C=C(/C)F: 337 ± 9, +59 ± 2
CC/C=C\C(C)F → C.C/C=C\C=C\F: 353 ± 2, +79 ± 2
CC(CC(C)(C)O)/N=C/N → C.CC(=O)CC(C)/N=C/N: 374 ± 3, +36 ± 3
C/C(O)=C(/C)OC(=N)Br → C.CC(=C=O)OC(=N)Br: 386 ± 3, +107 ± 3
COC1CCSCO1 → C.C=CSCOC=O: 405 ± 2, +46 ± 2
CC[C@](C[SiH3])(PC)[C@H](C)Cl → C.C[C@H](Cl)[C@]1(C[SiH3])CP1C: 421 ± 9, +51 ± 3
CCC1=C(C)C(F)C(C)(C)O1 → C.CCc1oc(C)c(F)c1C: 504 ± 3, +59 ± 3